Calculated reaction energies (electronic energies, gas phase; reactants and products apart; closed-shell steps only)

Reactions of CNC(C)(CN)CCCS
* C/C(=C/CCS)CN.CN, ΔE +0.81 ± 0.03 eV
* C/N=C(\C)CCCS.CN, ΔE +0.66 ± 0.03 eV
* C/C(=C\N)CCCS.CN, ΔE +0.59 ± 0.03 eV
* C/N=C(\C)CN.CCCS, ΔE +0.57 ± 0.03 eV
* CN.CN/C(C)=C/CCS, ΔE +0.82 ± 0.03 eV
* C=C(CCCS)NC.CN, ΔE +0.82 ± 0.03 eV

Reactions of O=CNC1=CCC(Cl)O1
* Cl.O=CNc1ccco1, ΔE +0.21 ± 0.03 eV
* O=CNC(=O)[C@H]1C[C@@H]1Cl, ΔE -0.02 ± 0.03 eV
* N=C1O[C@H](Cl)C[C@H]1C=O, ΔE +0.03 ± 0.03 eV
* O=CN=C=CCC(O)Cl, ΔE +1.24 ± 0.03 eV
* O=C/N=C1/CCC(Cl)O1, ΔE -0.05 ± 0.03 eV

Reactions of N[C@H]1C[C@]2(F)C[C@]12O
* C[C@@]1(F)C[C@H](N)C1=O, ΔE -1.11 ± 0.02 eV
* N/C=C(\O)C1(F)CC1, ΔE -0.55 ± 0.02 eV
* N=CCC1(F)C[C-]1[OH2+], ΔE +2.85 ± 0.02 eV

Reactions of CO/C(C)=C(\C)O
* CC(=O)C(C)(C)O, ΔE -1.22 ± 0.01 eV
* C=C=C(C)O.CO, ΔE +1.33 ± 0.01 eV
* C=C=C(C)OC.O, ΔE +1.11 ± 0.01 eV
* C.COC(C)=C=O, ΔE +1.02 ± 0.01 eV

Reactions of CC1=CC1CF.S=C1CC=NP1
* C[C@H]1[C@H](CF)[C@@H]1SC1=PN=CC1, ΔE -2.34 ± 0.04 eV
* C[C@]1(SC2=PN=CC2)C[C@H]1CF, ΔE -2.29 ± 0.04 eV
* C[C@H]1[C@H](CF)[C@@H]1[C@H]1CC(=S)P=N1, ΔE -2.04 ± 0.04 eV
* C[C@H]1[C@H](CF)[C@@H]1Sc1ccn[pH]1, ΔE -2.36 ± 0.04 eV
* C=C1[C@H](CF)[C@@H]1[C@@]1(S)CC=NP1, ΔE -1.25 ± 0.04 eV
* C[C@]1(n2ccc(=S)[pH]2)C[C@H]1CF, ΔE -2.41 ± 0.04 eV
* C=C1[C@H]([C@@H]2CC(=S)PN2)[C@@H]1CF, ΔE -1.38 ± 0.04 eV

Reactions of CC1=CNC(C)O1
* CC1=[NH+][CH-]C(C)O1, ΔE +1.55 ± 0.02 eV
* C/C=N\CC(C)=O, ΔE -0.01 ± 0.02 eV
* C=CO/C(C)=C\N, ΔE +0.65 ± 0.02 eV